Easiest reactions found, calculated (electronic energies, gas phase; reactants and products apart; closed-shell steps only; from a machine-learned potential)

Start: CC(C)(C)[O+]1CC1S
- CC(C)(C)/[O+]=C/CS: barrier 1.24 ± 0.03 eV; ΔE = -1.05 ± 0.02 eV
- CC(C)(C)/[O+]=C\CS: barrier 1.51 ± 0.02 eV; ΔE = -0.80 ± 0.02 eV
- CC(C)COCC=[SH+]: barrier 1.56 ± 0.03 eV; ΔE = -0.19 ± 0.02 eV


Start: CCC(Cl)(BO)C(O)=C=NC
- CCC(Cl)(BO)C([O-])=C=[NH+]C: barrier 1.67 ± 0.03 eV; ΔE = 0.25 ± 0.03 eV
- CC[C@@]1(Cl)BO/C(=N\C)[C@H]1O: barrier 1.88 ± 0.03 eV; ΔE = -1.01 ± 0.03 eV
- C/N=C\C(O)=C(/Cl)BO.C=C: barrier 2.43 ± 0.03 eV; ΔE = 0.55 ± 0.03 eV


Start: C=C=CC(=C)[C@@H]1NC[C@@H]1NC
- C=C=C/C(C)=C/NC/C=N/C: barrier 1.48 ± 0.03 eV; ΔE = -0.58 ± 0.03 eV
- C=C=CC(=C)C(/C=N/C)NC: barrier 2.61 ± 0.09 eV; ΔE = -0.31 ± 0.03 eV


Start: C=C=C=C(CC)CF
- C=C.C=CC#CCF: barrier 2.31 ± 0.02 eV; ΔE = 0.94 ± 0.02 eV
- CC#C/C(=C/F)CC: barrier 2.66 ± 0.02 eV; ΔE = -0.54 ± 0.02 eV
- C=C=C1[C@@H](CC)[C@H]1F: barrier 3.19 ± 0.09 eV; ΔE = 0.51 ± 0.02 eV
- CC#CC1(CF)CC1: barrier 3.32 ± 0.02 eV; ΔE = -0.16 ± 0.03 eV


Start: CNC(O)(CS)SC
- CNC(=O)CS.CS: barrier 1.22 ± 0.02 eV; ΔE = -0.19 ± 0.02 eV
- CN.CSC(=O)CS: barrier 1.59 ± 0.02 eV; ΔE = 0.19 ± 0.02 eV
- C/N=C(\CS)SC.O: barrier 2.21 ± 0.02 eV; ΔE = 0.37 ± 0.02 eV


Start: CC(S)/C=C\F.c1ccoc1
- C[C@@H](S)[C@H]1[C@@H](F)[C@H]2C=C[C@@H]1O2: barrier 1.06 ± 0.03 eV; ΔE = -0.61 ± 0.03 eV
- F/C=C\[C@@H](S)C[C@H]1C=CCO1: barrier 3.01 ± 0.03 eV; ΔE = -0.13 ± 0.03 eV
- F/C=C\[C@@H](S)C[C@@H]1C=CCO1: barrier 3.09 ± 0.03 eV; ΔE = -0.11 ± 0.03 eV


Start: CCO/C(C)=C\C1(O)CC1
- CCC(C(C)=O)C1(O)CC1: barrier 2.52 ± 0.09 eV; ΔE = -0.95 ± 0.02 eV
- C=C(/C=C(\O)CC)OCC: barrier 3.06 ± 0.02 eV; ΔE = -0.89 ± 0.02 eV
- CCOC1(C)CC2(CC2)O1: barrier 3.20 ± 0.02 eV; ΔE = 0.13 ± 0.02 eV
- CCO/C(C)=C\C1=CC1.O: barrier 3.60 ± 0.02 eV; ΔE = 1.44 ± 0.02 eV


Start: C=C(C=S)C1=CN(C)S1
- C=C(C=S)C(=S)/C=N/C: barrier 0.93 ± 0.09 eV; ΔE = -0.55 ± 0.03 eV